C[Si](C)(C)Cl with 6 partners: lowest computed barriers found (electronic energies, gas phase; relative to separate molecules; products apart, ions in contact; closed-shell steps only; from a machine-learned potential, ±0.6 kcal/mol)

- ethanol → CCO[Si](C)(C)C.Cl (barrier 21.8 kcal/mol, reaction energy 2.4 kcal/mol)
- methyl azide → CN=[N+]=N[Si](C)(C)C.[Cl-] (barrier 38.6 kcal/mol, reaction energy 37.6 kcal/mol)
- hydroxylamine → C.C[Si](C)(Cl)ON (barrier 45.9 kcal/mol, reaction energy -24.9 kcal/mol)
- performic acid → C[Si](C)(C)OO.O=CCl (barrier 47.0 kcal/mol, reaction energy 17.6 kcal/mol)
- N,N-dimethylvinylamine → CC(C[Si](C)(C)Cl)N(C)C (barrier 62.3 kcal/mol, reaction energy -17.4 kcal/mol)
- hydrazine → C.[CH2-][Si](C)(Cl)[NH2+]N (barrier 79.0 kcal/mol, reaction energy 36.5 kcal/mol)